Isomers, calculated energies in kJ/mol (gas phase, electronic energies; best shapes found; from a machine-learned potential)

isomer,energy
C=CC1=NC(F)=CC1O,0
C=C=C1N=C(F)CC1O,32 ± 3
C#CC1=N[C@H](F)C[C@@H]1O,55 ± 3
C=C=C(C=O)NC(=C)F,76 ± 3
CC#C/N=C(/F)CC=O,77 ± 3

isomer,energy
CC1CC[OH+]C1,0
CC(C)CC=[OH+],20 ± 1
C[C+](C)CCO,46 ± 1
CC[C+](C)CO,61 ± 1
CCC1(C)C[OH+]1,68 ± 1
CC(C)C1C[OH+]1,97 ± 1
C[CH+]CCCO,110 ± 1

isomer,energy
O=C1C=COC1CO,0
O=C=CC(C=O)CO,63 ± 1
O=C=C(/C=C\O)CO,84 ± 1
O=C[C@H]1C(=O)[C@@H]1CO,138 ± 1
O=C[C@@H]1[C@H]2CO[C@@]12O,172 ± 1

isomer,energy
CS(=O)(=O)C(F)Cl,0
C=S(=O)(O)C(F)Cl,189 ± 2
CS(=O)(O)=C(F)Cl,227 ± 2

isomer,energy
C=NC(ON)C(=O)/C=C/C,0
C=CCC(=O)C(N=C)ON,16 ± 3
C=N[C@H](ON)C1=C[C@H](C)O1,107 ± 3

isomer,energy
C[SiH2]C/C=C(/C)C(=O)CO,0
COC1=CC(C[SiH2]C)OC1,70 ± 3
COC1(/C=C\C[SiH2]C)CO1,147 ± 3
COC(=C=CC[SiH2]C)CO,164 ± 3

isomer,energy
CC(=O)OC=C=C(C)C,0
C#CC(C)(C)OC(C)=O,4 ± 2
C#CC(C)(C)OC(=C)O,121 ± 2

isomer,energy
N=C1SN(O)[C@@H]2OC[C@H]12,0
NC(=S)[C@H]1CO[C@H]1N=O,20 ± 3
N[C@]1(S)ON=C2OC[C@@H]21,42 ± 3
N=C(S)[C@H]1CO[C@H]1N=O,68 ± 3

isomer,energy
C=CC(=O)C(C)C,0
C=CC(=O)CCC,2 ± 1
C=CC(O)=C(C)C,35 ± 1
C=CC/C(O)=C\C,56 ± 1
C=C[C@]1(O)C[C@H]1C,89 ± 1
C[C@@H]1C[C@]12O[C@H]2C,161 ± 1

isomer,energy
Clc1ccc(C2COOC2)cc1,0
C=C(COO)c1ccc(Cl)cc1,45 ± 4
ClC1C=CC(=C2COOC2)C=C1,111 ± 4